Lowest calculated barriers found (gas phase, no zero-point energy; reactants and products apart)

Start: CNN1CC1.COC1=C(N)N1
→ CNN1CC1.COC1=NC1N: barrier 38.7 ± 2.1 kcal/mol, ΔE -42.3 ± 0.8 kcal/mol

Start: CNN(C)C=S.N1N[C@H]2O[C@@H]12
→ CNN(C)C([S-])[NH+]1NC2OC21: barrier 23.7 ± 0.8 kcal/mol, ΔE 17.6 ± 0.8 kcal/mol

Start: CC(C)(C=N)C1=CC1
→ C#N.CC(C)=C1CC1: barrier 36.2 ± 0.6 kcal/mol, ΔE -6.7 ± 0.6 kcal/mol
→ CC1(C)C(N)C12C=C2: barrier 55.7 ± 0.6 kcal/mol, ΔE 21.2 ± 0.6 kcal/mol
→ CC#CC(C)(C)C=N: barrier 62.6 ± 2.1 kcal/mol, ΔE -22.4 ± 0.6 kcal/mol

Start: CC(C)(Cl)C1=CN=COC1
→ C=C(/C=N\C=O)C(C)(C)Cl: barrier 30.9 ± 0.7 kcal/mol, ΔE 7.5 ± 0.7 kcal/mol
→ CC(C)=C1C=NC(Cl)OC1: barrier 41.3 ± 0.7 kcal/mol, ΔE 5.2 ± 0.7 kcal/mol
→ C=C(C)C1=CN=COC1.Cl: barrier 42.4 ± 0.7 kcal/mol, ΔE 16.5 ± 0.7 kcal/mol
→ CC(C)(Cl)C1=COCN=C1: barrier 52.5 ± 0.7 kcal/mol, ΔE 3.8 ± 0.7 kcal/mol
→ CC(CCl)C1=CN=COC1: barrier 68.2 ± 0.7 kcal/mol, ΔE 3.8 ± 0.7 kcal/mol
→ CC(C)(Cl)[C@@H]1C=N[C@H]2O[C@@H]12: barrier 77.7 ± 0.7 kcal/mol, ΔE 14.3 ± 0.7 kcal/mol
→ C[C@@]1(Cl)C[C@@]12C=NCOC2: barrier 78.5 ± 0.8 kcal/mol, ΔE 18.1 ± 0.7 kcal/mol